Loss of nitrogen: 5 computed examples (gas phase, no zero-point energy; products apart; closed-shell steps only; machine-learned potential)

barrier, reaction energy in kcal/mol
CC(Cl)=C=NCN=N | C=N/C=C(/C)Cl.N#N | 10.0 ± 0.6 | -65.3 ± 0.6
CC=C=CN=N | C#CCC.N#N | 15.2 ± 0.4 | -51.4 ± 0.4
CC(Cl)=C=NCN=N | C=[NH+]/[C-]=C(\C)Cl.N#N | 31.3 ± 0.6 | -21.0 ± 0.6
CC(Cl)=C=NCN=N | C=[NH+]/[C-]=C(/C)Cl.N#N | 31.4 ± 0.6 | -21.0 ± 0.6
C/C(CN)=C(/N=N)C(C)N | C/C(=C\C(C)N)CN.N#N | 76.2 ± 2.1 | -52.2 ± 0.7